Calculated barriers (electronic energies, gas phase; relative to separate molecules; closed-shell steps only)

reactant: C/[C:3](F)=N\[NH2:4].O=c1oo[cH:2][n:1]1
product: C[C@@:3](F)(N=[NH:4])[C@@H:2]1OOC(=O)[NH:1]1
bonds: broken N4–H5; formed N1–H5, C2–C3
barrier: 40 ± 1 kcal/mol

reactant: C/[C:3](F)=N\[NH2:4].O=c1oo[cH:2][n:1]1
product: C[C@:3](F)(N=[NH:4])[C@@H:2]1OOC(=O)[NH:1]1
bonds: broken N4–H5; formed N1–H5, C2–C3
barrier: 47 ± 1 kcal/mol

reactant: COC(C)C(=O)C(C=[CH2:1])=[CH2:2]
product: COC(C)C(=O)C1=C[CH2:1][CH2:2]1
bonds: formed C1–C2
barrier: 42 ± 1 kcal/mol

reactant: C=CC(=C)C(=[O:1])[CH:2](C)[O:3][CH3:4]
product: C=CC(=C)/C([OH:1])=[CH:2]/C.[O:3]=[CH2:4]
bonds: broken C2–O3, C4–H5; formed O1–H5
barrier: 60 ± 1 kcal/mol

reactant: C=C[C:1](C(=O)C(OC)[CH3:3])=[CH2:2]
product: C=C[C@:1]1([CH3:2])C(=O)[C@H](OC)[CH2:3]1
bonds: broken C3–H4; formed C1–C3, C2–H4
barrier: 64 ± 2 kcal/mol

reactant: CO/C(=N/[CH2:1][CH:2](C)[Cl:3])ON
product: CO/C(=N/[CH:1]=[CH:2]/C)ON.[ClH:3]
bonds: broken C1–H4, C2–Cl3; formed Cl3–H4
barrier: 50 ± 1 kcal/mol

reactant: CO/C(=N/C[CH:1]([CH3:2])[Cl:3])ON
product: CO/C(=N/C[CH:1]=[CH2:2])ON.[ClH:3]
bonds: broken C1–Cl3, C2–H4; formed Cl3–H4
barrier: 57 ± 1 kcal/mol

reactant: CO/[C:1](=N/[CH2:2][CH:3](Cl)[CH3:4])ON
product: CO[CH:1](N=[CH2:2])ON.Cl[CH:3]=[CH2:4]
bonds: broken C2–C3, C4–H5; formed C1–H5
barrier: 70 ± 1 kcal/mol